Calculated reactions (electronic energies, gas phase; products apart; machine-learned potential, ±0.6 kcal/mol)

reactant: C=[C:1]([CH2:2][SiH2]C)[O:3]C#[N:4]
product: C(=[O:3])=[NH:4].C=[C:1]=[CH:2][SiH2]C
bonds: broken C1–O3, C2–H5; formed N4–H5
reaction energy: +2.8 kcal/mol
barrier: 40.6 kcal/mol

reactant: C[SiH2]C[C:2](=[CH2:1])[O:3]C#[N:4]
product: C(=[O:3])=[NH:4].C[SiH2]C[C:2]#[CH:1]
bonds: broken C1–H5, C2–O3; formed N4–H5
reaction energy: +5.6 kcal/mol
barrier: 43.2 kcal/mol

reactant: C=C(C[SiH2:1]C)O[C:2]#[N:3]
product: C=C1C[SiH:1](C)[N:3]=[CH:2]O1
bonds: broken Si1–H4; formed Si1–N3, C2–H4
reaction energy: -37.8 kcal/mol
barrier: 53.8 kcal/mol

reactant: C[SiH2]CC(=[CH2:1])[O:2][C:3]#[N:4]
product: C[SiH2]CC([CH2:1][N+:4]#[C-:3])=[O:2]
bonds: broken O2–C3; formed C1–N4
reaction energy: -6.6 kcal/mol
barrier: 62.4 kcal/mol